Computed reactions, easiest found (gas phase, electronic energies; products in contact; ±0.5 kcal/mol)

Start: CC(=O)C(Br)C[O-]
  CC(=O)C1CO1.[Br-]   barrier 0.3 kcal/mol   ΔE = -20.4 kcal/mol  (loss of bromide)
  C=C([O-])C(Br)CO   barrier 9.6 kcal/mol   ΔE = -6.5 kcal/mol  ([1,5] hydrogen shift)
  C/C([O-])=C\Br.C=O   barrier 13.1 kcal/mol   ΔE = 10.4 kcal/mol  (dissociation)
  CC(=O)OC[CH-]Br   barrier 22.0 kcal/mol   ΔE = 18.0 kcal/mol  ([1,3] shift of a group)